Lowest calculated barriers found (gas phase, no zero-point energy; products apart, ions in contact; closed-shell steps only; machine-learned potential)

reaction, reaction energy, barrier (kcal/mol)
N#C[SiH2]OCCC(=O)O>>N#C[Si@@H]1OCC[C@@H](O)O1  -23.3 ± 0.6  42.8 ± 0.6
N#C[SiH2]OCCC(=O)O>>N#C[Si@@H]1OCC[C@H](O)O1  -22.0 ± 0.6  44.3 ± 0.6
N#C[SiH2]OCCC(=O)O>>C=CC(=O)O.N#C[SiH2]O  +14.8 ± 0.6  64.3 ± 0.6
N#C[SiH2]OCCC(=O)O>>CCO[SiH2]C#N.O=C=O  -4.2 ± 0.6  78.9 ± 0.6
N#C[SiH2]OCCC(=O)O>>N#C[SiH2]OCC=C(O)O  +25.6 ± 0.6  79.2 ± 0.6
N#C[SiH2]OCCC(=O)O>>N#C[SiH2]OCC=C=O.O  +40.2 ± 0.6  82.9 ± 0.6
N#C[SiH2]OCCC(=O)O>>N#C[SiH2]OCCO.[C-]#[O+]  +27.9 ± 0.6  113.8 ± 0.6
C=C1CCCOC1O>>C=C(C=O)CCCO  +5.2 ± 0.3  46.4 ± 0.3
C=C1CCCOC1O>>C/C(=C/O)CCC=O  +4.7 ± 0.3  59.4 ± 0.3
C=C1CCCOC1O>>C/C(=C\O)CCC=O  +4.8 ± 0.3  61.0 ± 0.3
C=C1CCCOC1O>>OCC1=COCCC1  +3.1 ± 0.3  64.4 ± 0.3
C=C1CCCOC1O>>C[C@@]12CCCO[C@@H]1O2  +8.5 ± 0.3  68.2 ± 0.3
C=C1CCCOC1O>>CC1CCCOC1=O  -22.5 ± 0.3  70.7 ± 0.3
C=C1CCCOC1O>>O/C=C1\CCCOC1  +5.3 ± 0.3  76.6 ± 0.3
C=C1CCCOC1O>>C=CCC(=C)C(O)O  +11.9 ± 0.3  83.9 ± 0.3
C=C1CCCOC1O>>C=CCCCOC=O  -1.8 ± 0.3  86.6 ± 0.3
CCCO[SiH2]S>>C=CC.O[SiH2]S  +13.3 ± 0.4  67.8 ± 0.4
CCCO[SiH2]S>>C1CO[SiH2]C1.S  +26.1 ± 0.4  69.2 ± 0.4
CCCO[SiH2]S>>CCC=O.[SiH3]S  +45.1 ± 0.4  71.5 ± 0.4
CCCO[SiH2]S>>S[SiH]1CCCO1.[H][H]  +12.9 ± 0.4  72.3 ± 0.4
CCCO[SiH2]S>>OCCC[SiH2]S  +26.2 ± 0.4  83.0 ± 0.4
CCCO[SiH2]S>>CC(C)O[SiH2]S  -3.6 ± 0.4  83.4 ± 0.4
CO[SiH2]CF>>CO[SiH](C)F  -68.4 ± 0.3  51.2 ± 0.4
CO[SiH2]CF>>C=[SiH]OC.F  +24.2 ± 0.4  77.2 ± 0.4
CO[SiH2]CF>>C=O.FC[SiH3]  +48.0 ± 0.3  77.8 ± 0.4
CO[SiH2]CF>>CO/[SiH]=C\F.[H][H]  +60.0 ± 0.4  80.2 ± 0.4
CO[SiH2]CF>>FC[SiH]1CO1.[H][H]  +48.3 ± 0.4  88.7 ± 0.4
CC(C=O)(CCl)N1CCC1>>CC(C[O-])(CCl)[N+]1=CCC1  +44.5 ± 0.7  64.3 ± 0.8
CC(C=O)(CCl)N1CCC1>>CC(C=O)([CH-]Cl)[NH+]1CCC1  +49.4 ± 0.7  64.8 ± 0.7
CC(C=O)(CCl)N1CCC1>>CC/C=N/C(C)(C=O)CCl  -16.7 ± 0.7  70.6 ± 2.1
CC(C=O)(CCl)N1CCC1>>C=C(CCl)N1CCC1.C=O  +25.9 ± 0.7  77.6 ± 0.7
CC(C=O)(CCl)N1CCC1>>C.O=C=C(CCl)N1CCC1  +23.8 ± 0.7  79.6 ± 2.1
C[N+]1(C)CC1(O)O>>CN(C)CC#[O+].O  +16.4 ± 0.5  55.1 ± 0.5
CCN1C/C1=C/O>>C=C(C=O)NCC  -39.6 ± 0.5  33.6 ± 2.1
CCN1C/C1=C/O>>C/C=[N+]1\C[C-]1CO  +32.1 ± 0.5  58.0 ± 0.5
CCC1COCC=N1>>C1=NCCOC1.C=C  +28.5 ± 0.6  59.7 ± 0.6
CCC1COCC=N1>>C=C(CC)/N=C\CO  +10.2 ± 0.6  78.7 ± 0.6
CCC1COCC=N1>>C1=COCC=N1.CC  +19.8 ± 0.6  78.9 ± 0.6
CCC1COCC=N1>>CCC1COC[C]N1  +32.3 ± 0.6  80.5 ± 0.6